Computed reactions, easiest found (gas phase, electronic energies; products apart; closed-shell steps only; from a machine-learned potential)

reaction, reaction energy, barrier (kJ/mol)
CC[C@@](O)([C@H](C)OC)[C@@H](N)Cl >> CC[C@](O)(C=N)[C@H](C)OC.Cl  +67 ± 3  71 ± 3
C[C@@H]1C(=O)[C@H](F)N[C@@H]1C >> C[C@@H]1C(=O)C=N[C@@H]1C.F  +35 ± 3  175 ± 3
CNN1CCC1(N)C(C)C >> C=CN(NC)[C-]([NH3+])C(C)C  +257 ± 3  436 ± 3
C=C1C[NH+]=CC([O-])=C1C >> C=C1CNC=C(O)C1=C  -43 ± 3  133 ± 3
C=C1C[NH+]=CC([O-])=C1C >> CC1=C2CNC(C2)C1=O  +104 ± 3  211 ± 3
C=C1C[NH+]=CC([O-])=C1C >> C=C1CN=CC(O)=C1C  -80 ± 3  375 ± 3
CC(Cc1cccs1)OC(=O)CCCO >> C/C=C/c1cccs1.O=C(O)CCCO  +53 ± 4  217 ± 4
CC(Cc1cccs1)OC(=O)CCCO >> C=CCc1cccs1.O=C(O)CCCO  +77 ± 4  219 ± 4
CC(Cc1cccs1)OC(=O)CCCO >> C[C@@H]1C[C@H]2SC=C[C@@H]2O/C(=C\CCO)O1  +180 ± 4  301 ± 4
CC(Cc1cccs1)OC(=O)CCCO >> C[C@@H]1C=C2SC=C[C@@H]2[C@](O)(CCCO)O1  +124 ± 4  373 ± 5
CC(C)[C@@]1(C)C[C@@H]1O >> CC(C)=C(C)CCO  -31 ± 1  279 ± 1